Calculated reaction energies (gas phase, electronic energies; products apart; closed-shell steps only; from a machine-learned potential, ±2 kJ/mol)

CO[SiH2:2]CCC[CH3:1]>>CO[SiH:2]1CCC[CH2:1]1.[H:3][H:4]
broken C1-H3, Si2-H4; formed C1-Si2, H3-H4
ΔE 53 kJ/mol

CCCC[SiH2:1][O:2][CH3:3]>>CCCC[SiH3:1].[O:2]=[CH2:3]
broken Si1-O2, C3-H4; formed Si1-H4
ΔE 199 kJ/mol

CCCC[SiH2:1][O:2][CH3:3]>>CCCC[SiH:1]=[O:2].[CH4:3]
broken Si1-H4, O2-C3; formed C3-H4
ΔE 65 kJ/mol

CO[SiH2]C[CH2:3][CH2:2][CH3:1]>>CO[SiH2]C[CH3:3].[CH2:1]=[CH2:2]
broken C1-H4, C2-C3; formed C3-H4
ΔE 106 kJ/mol